Easiest reactions found, calculated (gas phase, electronic energies; products apart; closed-shell steps only; machine-learned potential)

# CC(C)(C)/N=C/C=C/CCl

| product | barrier (kJ/mol) | reaction energy (kJ/mol) |
|---|---|---|
| C=C/C=C\N(Cl)C(C)(C)C | 264 ± 9 | +126 ± 3 |
| C=C=C/C=N/C(C)(C)C.Cl | 273 ± 9 | +121 ± 3 |
| CC(C)(C)N/C=C\C=C\Cl | 276 ± 3 | +7 ± 3 |

# C/C(SSCF)=C(\Br)CC=N

| product | barrier (kJ/mol) | reaction energy (kJ/mol) |
|---|---|---|
| CC(=S)C(Br)CC=N.FC=S | 183 ± 3 | +77 ± 3 |
| C#N.C=C(Br)C(C)SSCF | 190 ± 3 | +47 ± 3 |
| CC(=S)/C(Br)=C\C=N.FCS | 215 ± 3 | +106 ± 3 |
| CC(=S)[C@@]1(Br)C[C@H]1NSCF | 244 ± 4 | +86 ± 3 |
| Br.CC(=C=CC=N)SSCF | 269 ± 3 | +118 ± 4 |
| C=S.CC(=S)C(F)(Br)CC=N | 279 ± 3 | +119 ± 3 |
| C=C(SSCF)[C@@]1(Br)C[C@@H]1N | 280 ± 3 | +59 ± 3 |

# N=C/C=C\S

| product | barrier (kJ/mol) | reaction energy (kJ/mol) |
|---|---|---|
| N/C=C\C=S | 118 ± 1 | -49 ± 1 |
| SC1C=CN1 | 258 ± 2 | +88 ± 2 |

# C[C@@H]1C(P)=C(O)OC[C@@H]1[SiH3]

| product | barrier (kJ/mol) | reaction energy (kJ/mol) |
|---|---|---|
| C/C=C(\P)C(=O)O.C=C[SiH3] | 191 ± 3 | +59 ± 3 |
| C/C=C(/P)C(=O)O.C=C[SiH3] | 195 ± 3 | +63 ± 3 |
| C[C@H](C(P)=C=O)[C@@H]([SiH3])CO | 211 ± 3 | +64 ± 3 |
| C=CC(C)/C(P)=C(/O)O[SiH3] | 217 ± 3 | -36 ± 3 |
| C[C@H]1[C@@H]2CO[C@H](O)[C@@]1(P)[SiH2]2 | 279 ± 3 | +19 ± 3 |

# CCCC/C=C(/C=O)N=S

| product | barrier (kJ/mol) | reaction energy (kJ/mol) |
|---|---|---|
| CCC/C=C\C(C=O)=N/S | 46 ± 9 | -74 ± 9 |
| CCC/C=C/C(C=O)=N\S | 68 ± 9 | -84 ± 9 |
| CCCC[C@@H]1C2=NSO[C@@H]21 | 168 ± 9 | +147 ± 9 |
| CCC1CC=C(C=O)N=[SH]1 | 180 ± 9 | -10 ± 9 |
| C=C/C(C=O)=N\SCCC | 187 ± 9 | -86 ± 9 |
| CC[C@@H]1C[C@H]1/C(=C\O)N=S | 188 ± 9 | +18 ± 9 |

# C=C[C@@H](Cl)[C@@](C)(Br)CC

| product | barrier (kJ/mol) | reaction energy (kJ/mol) |
|---|---|---|
| Br.C=C/C(Cl)=C(\C)CC | 203 ± 3 | +69 ± 3 |
| Br.C=CC(Cl)C(=C)CC | 207 ± 3 | +92 ± 3 |
| Br.C=CC(Cl)/C(C)=C/C | 210 ± 3 | +84 ± 3 |
| Br.C=CC(Cl)/C(C)=C\C | 228 ± 3 | +87 ± 3 |
| C/C=C(/C)Br.C/C=C/Cl | 262 ± 3 | +92 ± 3 |
| C/C=C/Cl.C=C(Br)CC | 265 ± 3 | +103 ± 3 |
| C/C=C(/C)Br.C/C=C\Cl | 270 ± 3 | +90 ± 3 |

# N#CN(CO)C(=N)C=O

| product | barrier (kJ/mol) | reaction energy (kJ/mol) |
|---|---|---|
| C=O.N#C/N=C(/N)C=O | 91 ± 3 | +44 ± 3 |
| C=O.N=C=NC(=N)C=O | 185 ± 3 | +92 ± 3 |
| N#C/N=C(\C=O)NCO | 232 ± 3 | -36 ± 3 |
| C=O.N#CNC(=N)C=O | 266 ± 3 | +66 ± 3 |

# N[C@@H]1C[C@@](O)(C#CO)N1

| product | barrier (kJ/mol) | reaction energy (kJ/mol) |
|---|---|---|
| NC(N)CC(O)=C=C=O | 131 ± 3 | -149 ± 3 |
| NC1CC(=C=C=O)N1.O | 175 ± 3 | -73 ± 3 |
| N=CCC(N)(O)C#CO | 211 ± 3 | -33 ± 3 |
| NC1CC(C#CO)=N1.O | 260 ± 3 | +41 ± 3 |

# N=C/C=C/c1cccs1

| product | barrier (kJ/mol) | reaction energy (kJ/mol) |
|---|---|---|
| C1=CC(c2cccs2)N1 | 216 ± 3 | +103 ± 3 |
| C1=NC1Cc1cccs1 | 319 ± 9 | +127 ± 3 |
| N=C=CCc1cccs1 | 320 ± 3 | +54 ± 3 |
| C#N.C=Cc1cccs1 | 447 ± 9 | +56 ± 3 |

# OCC/C=C/C=N/c1ccccc1

| product | barrier (kJ/mol) | reaction energy (kJ/mol) |
|---|---|---|
| C=CC/C=N/c1ccccc1.C=O | 199 ± 4 | +97 ± 4 |

# N=C/C=C\Cc1ccccc1

| product | barrier (kJ/mol) | reaction energy (kJ/mol) |
|---|---|---|
| N=C[C@@H]1[C@H]2C=C[C@@H]3C(=C2)C[C@H]13 | 345 ± 3 | +279 ± 3 |

# CC(C)/N=C/C=C/CF

| product | barrier (kJ/mol) | reaction energy (kJ/mol) |
|---|---|---|
| CC(C)NC=C=CCF | 285 ± 3 | +86 ± 3 |
| C=C=C/C=N/C(C)C.F | 316 ± 3 | +94 ± 3 |